Computed reactions and barriers (gas phase, no zero-point energy; reactants and products apart; closed-shell steps only)

reactant: C/[CH:1]=[C:2](\N)F.CN1C(N)[NH:3]1
product: CN1[C@H](N)[N:3]1[C@@H:1](C)[C@H:2](N)F
bonds: broken N3-H4; formed C1-N3, C2-H4
reaction energy: -1.03 ± 0.03 eV
barrier: 2.56 ± 0.03 eV

* * *

reactant: CCC(C)C(=O)O[CH2:3][O:2][CH2:1]C
product: CCC(C)C(=O)O[CH3:3].C[CH:1]=[O:2]
bonds: broken C1-H4, O2-C3; formed C3-H4
reaction energy: 0.31 ± 0.02 eV
barrier: 3.68 ± 0.02 eV

* * *

reactant: CC(C)(O)C[O:3][CH:2](C)[CH3:1]
product: CC(C)(O)C[OH:3].C[CH:2]=[CH2:1]
bonds: broken C1-H4, C2-O3; formed O3-H4
reaction energy: 0.84 ± 0.02 eV
barrier: 3.03 ± 0.02 eV

reactant: CC(C)OC[C:1](C)([CH3:2])[OH:3]
product: CC(C)OC[C:1](C)=[CH2:2].[OH2:3]
bonds: broken C1-O3, C2-H4; formed O3-H4
reaction energy: 0.79 ± 0.02 eV
barrier: 3.16 ± 0.02 eV

reactant: CC(C)(C[O:2][CH:1](C)C)[OH:3]
product: CC(C)(C[OH:2])[O:3][CH:1](C)C
bonds: broken C1-O2, O3-H4; formed C1-O3, O2-H4
reaction energy: 0.12 ± 0.02 eV
barrier: 3.65 ± 0.02 eV

reactant: CC(C)OC[C:1](C)([CH3:2])[OH:3]
product: CC(C)OC[C:1](C)=[O:3].[CH4:2]
bonds: broken C1-C2, O3-H4; formed C2-H4
reaction energy: 0.51 ± 0.02 eV
barrier: 3.90 ± 0.02 eV

reactant: CC(C)(O)[CH2:3][O:2][CH:1](C)C
product: CC(C)(O)[CH3:3].C[C:1](C)=[O:2]
bonds: broken C1-H4, O2-C3; formed C3-H4
reaction energy: 0.04 ± 0.02 eV
barrier: 3.96 ± 0.09 eV

reactant: CC(C)O[CH2:1][C:2](C)(C)[OH:3]
product: CC(C)O[CH3:1].C[C:2](C)=[O:3]
bonds: broken C1-C2, O3-H4; formed C1-H4
reaction energy: 0.64 ± 0.02 eV
barrier: 4.23 ± 0.02 eV

* * *

reactant: C/C(C=[O:1])=C/[CH2:2]SN
product: CC(=C/[OH:1])/C=[CH:2]\SN
bonds: broken C2-H3; formed O1-H3
reaction energy: 0.26 ± 0.02 eV
barrier: 1.42 ± 0.02 eV

reactant: C/C(C=[O:1])=C/[CH2:2]SN
product: CC(=C/[OH:1])/C=[CH:2]/SN
bonds: broken C2-H3; formed O1-H3
reaction energy: 0.25 ± 0.02 eV
barrier: 1.44 ± 0.02 eV

reactant: C/C(C=[O:1])=C/[CH2:2][S:3]N
product: C/C(C=[CH2:2])=C/[O:1][S:3]N
bonds: broken C2-S3; formed O1-S3
reaction energy: 0.65 ± 0.02 eV
barrier: 2.01 ± 0.02 eV